Loss of hydrogen chloride, calculated (electronic energies, gas phase; products apart; closed-shell steps only; ±0.6 kcal/mol)

reaction energy in kcal/mol
CC1=C(CN=O)CC1(Cl)Br>>CC1=C(Br)C/C1=C/N=O.Cl  11
CN(Cl)[C@@H]1C[C@H](C)C1>>CN=C1CC(C)C1.Cl  -12
C#CC(N)C#CCCCl>>C#CC(N)C#CC=C.Cl  17
C=C[C@]1(C)SN=CC[C@]1(S)Cl>>C=CC1(C)SN=CCC1=S.Cl  12
C#C/C(=C\C)C(C)Cl>>C#C/C(C=C)=C/C.Cl  19
C=C1C[C@](Cl)(SC)C[C@H]1C>>C=C1C=C(SC)CC1C.Cl  10
CCC(Cl)(OC)C(C)C>>CCC(OC)=C(C)C.Cl  22
CCCC(F)(Cl)CC>>CC/C=C(/F)CC.Cl  21
O=C1C[C@H](Cl)[C@H]1Cl>>Cl.O=C1C=C(Cl)C1  16
C[C@](Cl)(C#CN)[C@@]1(C)CO1>>C=C(C#CN)C1(C)CO1.Cl  15
CC#C[C@](Cl)(C=O)[C@H](O)F>>C=C=C=C(C=O)C(O)F.Cl  23
CCC(C)(O)Cl>>CCC(C)=O.Cl  8